Loss of water, calculated (gas phase, electronic energies; products apart; closed-shell steps only)

reaction energy in kcal/mol
CC(C)NC(=S)C(O)C1CC1 | CC(C)NC(=S)C=C1CC1.O | +24.4 ± 0.8
CO[C@H](C)O[C@@](C)(O)F | C=C(F)OC(C)OC.O | +29.9 ± 0.6
CC(=O)C(C)C(C)(O)O | CC(=O)/C(C)=C(/C)O.O | +9.6 ± 0.4
OCN1CNC(O)C1 | O.OCN1CC=NC1 | +9.7 ± 0.6
CNC(O)(O)/C=N/O | C/N=C(O)\C=N\O.O | +9.1 ± 0.6
CC(O)/N=C(/N)NO | C/C=N/C(N)=N/O.O | +6.9 ± 0.6
COC1(N(C)O)CCO1 | C=NC1(OC)CCO1.O | -19.4 ± 0.7
CPC(C)(O)CC(=O)S | C/P=C(/C)CC(=O)S.O | +12.0 ± 0.6
N=C(F)ONCO | C=NOC(=N)F.O | +7.4 ± 0.5
C[C@]1(Cl)C[C@@H]1O | CC1(Cl)C=C1.O | +32.9 ± 0.4